Easiest reactions found, calculated (electronic energies, gas phase; products apart; closed-shell steps only; from a machine-learned potential)

C/[O+]=C(/COC(C)=O)OC(C)=O

| product | barrier (kcal/mol) | reaction energy (kcal/mol) | kind |
|---|---|---|---|
| CO/C(=C/OC(C)=O)OC(C)=[OH+] | 40 ± 1 | 22 ± 1 | [1,5] hydrogen shift |

NCC1CNCN1O

| product | barrier (kcal/mol) | reaction energy (kcal/mol) | kind |
|---|---|---|---|
| NCC1=NCNC1.O | 56 ± 1 | -28 ± 1 | loss of water |
| NCC1CNC=N1.O | 59 ± 1 | -34 ± 1 | loss of water |
| NCN1CNCC1O | 74 ± 1 | -30 ± 1 |  |
| NCC1CNC[NH+]1[O-] | 97 ± 1 | 16 ± 1 | [1,2] hydrogen shift |
| NCCCNCN=O | 101 ± 1 | 20 ± 1 |  |

CN(C)CCCOS(=O)(=O)O

| product | barrier (kcal/mol) | reaction energy (kcal/mol) | kind |
|---|---|---|---|
| CN(C)CCC[OH+]S(=O)(=O)[O-] | 40 ± 1 | 15 ± 1 | [1,3] hydrogen shift |
| C=CCN(C)C.O=S(=O)(O)O | 58 ± 1 | 17 ± 1 |  |
| C=CCOS(=O)(=O)O.CNC | 64 ± 1 | 23 ± 1 | loss of dimethylamine |

CC(=O)CCCCC(C)(C)C

| product | barrier (kcal/mol) | reaction energy (kcal/mol) | kind |
|---|---|---|---|
| C=C(C)O.C=CCC(C)(C)C | 64 ± 1 | 34 ± 1 |  |
| CC(C=O)CCCC(C)(C)C | 85 ± 1 | 7 ± 1 |  |
| C=C=O.CCCCC(C)(C)C | 91 ± 1 | 28 ± 1 | loss of ketene |

C/C(=N/N)N(N)CF

| product | barrier (kcal/mol) | reaction energy (kcal/mol) | kind |
|---|---|---|---|
| C=C(NN)N(N)CF | 66 ± 1 | 13 ± 1 | [1,3] hydrogen shift |
| C/C(=N/N)N([NH3+])[CH-]F | 69 ± 1 | 67 ± 1 | [1,3] hydrogen shift |
| C=C([N-]N)[NH+](N)CF | 77 ± 1 | 52 ± 1 | [1,3] hydrogen shift |
| CC(N=N)N(N)CF | 87 ± 1 | 10 ± 1 |  |

C/C(Cl)=C(\Cl)N1C=C(C[SiH3])C1

| product | barrier (kcal/mol) | reaction energy (kcal/mol) | kind |
|---|---|---|---|
| C=C(/C=N/C(Cl)=C(/C)Cl)C[SiH3] | 26 ± 1 | -21 ± 1 | ring opening |
| C=C(/C=N\C(Cl)=C(\C)Cl)C[SiH3] | 39 ± 1 | -15 ± 1 | ring opening |
| C=C(C[SiH3])C(Cl)N=C=C(C)Cl | 67 ± 1 | -4 ± 1 |  |

CC(C)CCCOO

| product | barrier (kcal/mol) | reaction energy (kcal/mol) | kind |
|---|---|---|---|
| CC(C)CCC=O.O | 49 ± 2 | -57 ± 1 | loss of water |

C=C=NC(C=N)OC

| product | barrier (kcal/mol) | reaction energy (kcal/mol) | kind |
|---|---|---|---|
| C=C1[N-]C(OC)C=[NH+]1 | 18 ± 1 | 10 ± 1 | ring closure (ring of 5) |
| CO/C=C/NCC#N | 25 ± 1 | -18 ± 1 | [3,3] sigmatropic shift |
| C#CN1[C@H](N)[C@H]1OC | 43 ± 1 | 26 ± 1 |  |
| C=C/N=C/C=N.C=O | 44 ± 1 | 1 ± 1 | loss of formaldehyde |
| CC#N.COC=C=N | 48 ± 1 | 5 ± 1 |  |